Calculated relative energies of isomers, kcal/mol (electronic energies, gas phase; best shapes found; machine-learned potential)

isomer,energy
CC(=O)C/N=C(/Cl)C=S,0.0
C[C@]12CN=C(Cl)[C@H](O1)S2,1.0 ± 0.7
CC(=S)C/N=C(/Cl)C=O,3.3 ± 0.7
CC1([S-])CN=C(Cl)C=[O+]1,33.3 ± 2.1

isomer,energy
CC(=S)/C(N)=N\N,0.0
CC(=S)C(=N)NN,0.1 ± 0.5
C/C(S)=C(\N)N=N,5.5 ± 0.5
C[C@H]1S[C@]1(N)N=N,11.5 ± 0.5

isomer,energy
N/C=N/C(=O)O,0.0
N/C=C(/O)N=O,70.9 ± 0.4
N[C@H]1N2O[C@@]12O,101.0 ± 0.4

isomer,energy
C/C(C/C=N/O)=N/N,0.0
C/C(CCN=O)=N/N,16.6 ± 0.6
C=C(CCN=O)NN,28.5 ± 0.6
C=C(CCN[O-])N=[NH2+],42.2 ± 2.1
C/C(=C\CN[O-])N=[NH2+],42.5 ± 2.1

isomer,energy
C=C(C)CC#[O+],0.0
C=C1CC=[O+]C1,1.2 ± 0.2
C=C1CC(C)=[O+]1,12.0 ± 0.2
C=C1CC(=[OH+])C1,16.1 ± 0.2

isomer,energy
C/N=C(N)/C=C(\Cl)N=O,0.0
CNC(N)=C=C(Cl)N=O,22.7 ± 0.6
C/N=C(\N)C1=C(Cl)N1O,38.6 ± 0.6
C[NH2+]C([NH-])=C=C(Cl)N=O,56.2 ± 0.6
C[N-]C([NH3+])=C=C(Cl)N=O,56.8 ± 0.6